Calculated relative energies of isomers, kJ/mol (gas phase, electronic energies; best shapes found; ±2 kJ/mol)

| isomer | energy |
|---|---|
| CC1(O)N=CCO1 | 0 |
| CC(=O)/N=C\CO | 15 |
| C=C=NC(C)(O)O | 70 |
| C/C=N\OC(C)=O | 93 |
| C=CN(O)C(C)=O | 125 |
| C=C/[N+]([O-])=C(\C)O | 179 |
| C=C(O)O/N=C\C | 185 |
| C=CN1OC1(C)O | 220 |

---

| isomer | energy |
|---|---|
| C[C@@H]1C[C@@H]2CN3[C@H]1[C@@H]3P2 | 0 |
| CC1C=CCN=C(P)C1 | 29 |
| C[C@@H]1C=CCN2[C@H]1[C@@H]2P | 99 |